Addition: 15 computed examples (gas phase, no zero-point energy; relative to separate molecules; closed-shell steps only; from a machine-learned potential)

(barrier, reaction energy; eV)
- CC1C=CC1=N.N=C(O)C(=O)S → C[C@H]1C(=N)C[C@@H]1NC(=O)C(=O)S: 0.85 ± 0.04, -1.71 ± 0.04
- CB/C(C)=C\P.O=C1C=CC1 → CBC(C)(C=P)C1CC(=O)C1: 0.88 ± 0.03, -1.07 ± 0.03
- CO/C=C/CS.FC1OC1=S → CO/C=C/CS[C@]1(S)O[C@@H]1F: 0.96 ± 0.03, -0.85 ± 0.03
- CC(=O)CF.NN → CC(O)(CF)NN: 1.16 ± 0.02, -0.61 ± 0.02
- Br.CC(=O)c1cccs1 → CC(=O)C1=CCC(Br)S1: 1.54 ± 0.03, 0.10 ± 0.03
- CS(=O)(=O)CC=O.c1cc[nH]c1 → CS(=O)(=O)C[C@H](O)[C@H]1C=CN=C1: 1.60 ± 0.04, -0.11 ± 0.04
- C1=CCC=C1.O=CCF → O=C[C@H](F)[C@H]1C=CCC1: 1.85 ± 0.09, -0.98 ± 0.03
- CC(=O)CC(C)=O.c1ccoc1 → CC(=O)/C=C(\C)OC1CC=CO1: 1.89 ± 0.02, 0.22 ± 0.02
- C=CN(C)C.CC(=O)P(C)C → C=C(OCCN(C)C)P(C)C: 2.26 ± 0.03, 0.03 ± 0.03
- OC/N=C\Br.c1cc[nH]c1 → Br/C=N\COC1CC=CN1: 2.30 ± 0.03, 0.23 ± 0.03
- CC(=O)c1ccco1.N → CC(=O)[C@H]1OC=C[C@@H]1N: 2.76 ± 0.03, 0.33 ± 0.03
- CC(=O)Oc1ccccc1.CCO → CCOC1C=CC=C(OC(C)=O)C1: 2.91 ± 0.02, 0.71 ± 0.02
- N.O=CCc1ccco1 → N[C@H]1C=CO[C@@H]1CC=O: 3.24 ± 0.03, 0.16 ± 0.03
- C=CN(C)C.NCC=O → C=CN(C)CC(O)CN: 3.33 ± 0.03, -0.72 ± 0.03
- C=C/C=C/OC.COCC(C)=O → C=C(/C=C/OC)C(C)(O)COC: 3.48 ± 0.02, -0.41 ± 0.02